Calculated reactions (electronic energies, gas phase; reactants and products apart; closed-shell steps only; machine-learned potential)

CC[C:4](CF)=[CH2:3].N[CH2:1]C(CP)=[O:2]>>CC[CH:4](CF)[CH2:3][O:2]/C(CP)=[CH:1]\N
broken C1-H5; formed O2-C3, H5-C4
ΔE -22 ± 4 kJ/mol, Ea = 176 ± 4 kJ/mol

* * *

C[N:1]1CC([OH:2])C1=N>>C[NH+:1]1CC([O-:2])C1=N
broken O2-H3; formed N1-H3
ΔE 198 ± 2 kJ/mol, Ea = 205 ± 2 kJ/mol

CN1CC([OH:1])[C:2]1=[NH:3]>>CN1C[C@@H]2[O:1][C@@:2]21[NH2:3]
broken O1-H4; formed O1-C2, N3-H4
ΔE 104 ± 2 kJ/mol, Ea = 215 ± 2 kJ/mol

C[N:1]1[CH2:2][CH:3](O)[C:4]1=N>>C[N:1]=[C:4]=N.O[CH:3]=[CH2:2]
broken N1-C2, C3-C4
ΔE 63 ± 2 kJ/mol, Ea = 260 ± 2 kJ/mol

CN1C(=N)[CH:2]([OH:3])[CH2:1]1>>CN(C(=N)[CH:2]=[O:3])[CH3:1]
broken C1-C2, O3-H4; formed C1-H4
ΔE -26 ± 2 kJ/mol, Ea = 339 ± 2 kJ/mol

CN1C(=N)[CH:2]([OH:3])[CH2:1]1>>CN1C(=N)[CH:2]=[CH:1]1.[OH2:3]
broken C1-H4, C2-O3; formed O3-H4
ΔE 102 ± 2 kJ/mol, Ea = 347 ± 2 kJ/mol

* * *

C=C(C(C)(C)/[C:2](C)=[CH:3]/C)[SH:1]>>C=C1C(C)(C)[C:2](C)([CH2:3]C)[S:1]1
broken S1-H4; formed S1-C2, C3-H4
ΔE -27 ± 3 kJ/mol, Ea = 199 ± 9 kJ/mol

C=C(C(C)(C)/[C:2](C)=[CH:3]/C)[SH:1]>>C=C1C(C)(C)[C@H:2](C)[C@@H:3](C)[S:1]1
broken S1-H4; formed S1-C3, C2-H4
ΔE -92 ± 3 kJ/mol, Ea = 223 ± 9 kJ/mol

C/C=C(\C)C(C)(C)C(=[CH2:1])[SH:2]>>C/C=C(\C)C(C)(C)C([CH3:1])=[S:2]
broken S2-H3; formed C1-H3
ΔE -15 ± 3 kJ/mol, Ea = 230 ± 3 kJ/mol

C/C([C:3](C)(C)[C:2](S)=[CH2:1])=[CH:4]\C>>CC(=[C:3](C)C)[CH2:4]C.S[C:2]#[CH:1]
broken C1-H5, C2-C3; formed C4-H5
ΔE 171 ± 3 kJ/mol, Ea = 305 ± 3 kJ/mol

C/C=C(\C)C(C)([C:2](S)=[CH2:1])[CH3:3]>>C/C=C(\C)[C@]1(C)[C@@:2](S)([CH3:1])[CH2:3]1
broken C3-H4; formed C1-H4, C2-C3
ΔE 27 ± 3 kJ/mol, Ea = 325 ± 9 kJ/mol

* * *

N[CH:1]1C(=C(Br)Br)[NH:2]1>>[NH2+]=[CH:1]C(=C(Br)Br)[NH-:2]
broken C1-N2
ΔE -7 ± 2 kJ/mol, Ea = 62 ± 2 kJ/mol

N[CH:1]1N[C:2]1=C(Br)Br>>N/[CH:1]=[NH+]\[C-:2]=C(Br)Br
broken C1-C2
ΔE 12 ± 2 kJ/mol, Ea = 156 ± 2 kJ/mol

BrC(Br)=C1C([NH2:1])[NH:2]1>>BrC(Br)=C1C([NH3+:1])[N-:2]1
broken N2-H3; formed N1-H3
ΔE 134 ± 2 kJ/mol, Ea = 197 ± 2 kJ/mol

* * *

C=C(OC)[SiH]1N[CH2:1][S:2]1>>C=C(OC)[SiH]([NH+]=[CH2:1])[S-:2]
broken C1-S2
ΔE 24 ± 2 kJ/mol, Ea = 99 ± 2 kJ/mol

C=C(OC)[SiH:1]1NC[S:2]1>>C=C(OC)/[SiH:1]=[NH+]/C[S-:2]
broken Si1-S2
ΔE 273 ± 9 kJ/mol, Ea = 282 ± 2 kJ/mol

C=C(OC)[SiH:1]1NC[S:2]1>>C=C(OC)/[SiH:1]=[NH+]\C[S-:2]
broken Si1-S2
ΔE 282 ± 9 kJ/mol, Ea = 288 ± 2 kJ/mol

* * *

CCc1c(O)o[cH:2]c1[OH:1]>>CCC1=C(O)O[CH2:2]C1=[O:1]
broken O1-H3; formed C2-H3
ΔE -60 ± 2 kJ/mol, Ea = 247 ± 2 kJ/mol

CCc1c(O)c[o:1][c:2]1[OH:3]>>CCC(/C(O)=C\[OH:1])=[C:2]=[O:3]
broken O1-C2, O3-H4; formed O1-H4
ΔE 73 ± 2 kJ/mol, Ea = 259 ± 2 kJ/mol

CC[c:1]1c(O)coc1[OH:2]>>CC[CH:1]1C(O)=COC1=[O:2]
broken O2-H3; formed C1-H3
ΔE -44 ± 2 kJ/mol, Ea = 279 ± 2 kJ/mol

Oc1coc([OH:3])c1[CH2:2][CH3:1]>>OC1=COC(=[O:3])C1=[CH2:2].[CH4:1]
broken C1-C2, O3-H4; formed C1-H4
ΔE 31 ± 2 kJ/mol, Ea = 284 ± 2 kJ/mol

* * *

CC(C/[C:1](C)=C(\C=[O:3])ON)[SiH3:2]>>C[C@@H]1C[C@@H:1](C)C(ON)=C[O:3][SiH2:2]1
broken Si2-H4; formed C1-H4, Si2-O3
ΔE -144 ± 3 kJ/mol, Ea = 146 ± 3 kJ/mol

* * *

C/[CH:1]=C1\C(=O)OC[CH:3]([SH:4])[O:2]1>>C[CH2:1]C(C(=O)OC[CH:3]=[S:4])=[O:2]
broken O2-C3, S4-H5; formed C1-H5
ΔE 0 ± 3 kJ/mol, Ea = 162 ± 3 kJ/mol

C/C=C1\C(=O)OC[CH:2]([SH:3])[O:1]1>>C/C=C(\C(=O)OC[CH:2]=[S:3])[OH:1]
broken O1-C2, S3-H4; formed O1-H4
ΔE 18 ± 3 kJ/mol, Ea = 173 ± 3 kJ/mol